Computed reactions and their energies (gas phase, electronic energies; reactants and products apart; closed-shell steps only)

product, reaction energy (kcal/mol)

**C=C/N=C/Cl.O=CN=O**
CC(/N=C/Cl)ON=C=O	-40.0 ± 2.1  (addition)

**CN(CN)C(C)(O)PN**
C[NH+](CN)C(C)(O)[P-]N	28.3 ± 0.6  ([1,3] hydrogen shift)
C/C(=P\N)N(C)CN.O	9.2 ± 0.7  (loss of water)
C=N.CNC(C)(O)PN	18.7 ± 0.6
C.CN(CN)C(=O)PN	-9.6 ± 0.6  (loss of methane)

**CC(=O)/C(=C\F)ON**
CC1(O)NO/C1=C/F	13.5 ± 0.6
C=C(O)/C(=C\F)ON	11.3 ± 0.6  ([1,3] hydrogen shift)

**CN(O)C1=C(F)[C@@H]2CO[C@]12C**
CC1=C(N(C)O)C(F)=CCO1	-27.3 ± 0.8  (ring opening)
C=C/C(F)=C(\C(C)=O)N(C)O	-26.6 ± 0.8
C=O.CC1=CC(F)=C1N(C)O	48.1 ± 0.8  (retro-[2+2] cycloaddition)
CC1=C(N(C)O)[C@@H](F)[C@@H]1C=O	-21.0 ± 0.8

**O=C1CC(O)(O)O1**
C=C(O)O.O=C=O	-6.0 ± 0.3  (retro-[2+2] cycloaddition)
C=C=O.O=C(O)O	7.4 ± 0.3  (retro-[2+2] cycloaddition)
O.O=C1CC(=O)O1	5.9 ± 0.3  (loss of water)

**CC[C@@]1(C)[C@@H](C)C=CN1C**
CC[C@@]1(C)[C@@H](C)[C@@H]1/C=N/C	12.9 ± 0.7  ([1,3] shift of a group)
C/C=C\[CH-]/[N+](C)=C(\C)CC	40.6 ± 0.8  (ring opening)

**CC1(C=O)CN1**
C=[NH+]/C(C)=C/[O-]	7.2 ± 0.5  (ring opening)
C[C@@]12CN1[C@@H]2O	24.4 ± 0.4
CC(C=N)C=O	-10.8 ± 0.4
C=C(C=O)CN	-8.8 ± 0.4
C[C@@]12CN1[C@H]2O	21.5 ± 0.4

**CC1=CCC(N(C)S)C1**
CN1S[C@@]2(C)CC[C@@H]1C2	-11.3 ± 0.6
C[C@@H]1C[C@@H]2C[C@H]1SN2C	-9.3 ± 0.6
C=C/C(C)=C\CN(C)S	16.8 ± 0.6

**C=CC1C/C(=C\C)OC1(F)F**
C=C1OC(F)(F)C=CCC1C	3.8 ± 0.8  ([3,3] sigmatropic shift)
C=CC(CC#CC)C(O)(F)F	20.7 ± 0.8
C[C@@H]1[C@H](C)C2=C[C@H]1C(F)(F)O2	73.0 ± 2.1

**C=COCCC(C)OC**
C=CC(C)OC.CC=O	6.5 ± 0.4  (loss of acetaldehyde)
C=CCCOC=C.CO	18.7 ± 0.4  (loss of methanol)
COC(C)CCCC=O	-17.1 ± 0.4  ([1,3] shift of a group)
C#C.COC(C)CCO	33.6 ± 0.4  (loss of acetylene)
CO[C@@H](C)[C@@H]1CO[C@H]1C	0.2 ± 0.4
C=COCC(C)COC	0.1 ± 0.4

**CCC[C-]1[S+]2OC12Cl**
CCCC(=S)C(=O)Cl	-33.5 ± 0.6
CCC=C=C(Cl)OS	20.5 ± 0.6

**CC1(CC2=NOCO2)CO1**
CC1(CC(=N)OC=O)CO1	-38.9 ± 0.7
C/C(=C\C1=NOCO1)CO	-9.8 ± 0.7
CC(C=O)CC1=NOCO1	-18.4 ± 0.7
C=C(CO)CC1=NOCO1	-6.9 ± 0.7
CC1(C/C=N/OC=O)CO1	-3.8 ± 0.7